Addition, calculated reaction energy and barrier (gas phase, electronic energies; relative to separate molecules; closed-shell steps only; from a machine-learned potential, ±0.8 kcal/mol)

(reaction energy, barrier; kcal/mol)
- O=C(F)OCS.O=C=C=C=CCl → O=C=C(C#CCl)C(O)(F)OCS: -2.7, 42.2
- N=C(O)C(=O)S.O/C(F)=C(\O)P → N=C(O)C(=S)O[C@@](O)(P)[C@@H](O)F: -12.6, 27.6
- C=CC(N)=C=O.CP(CS)SS → C=C/C(N)=C(/O)SCP(C)SS: -27.5, 23.2
- C=C(C)P(C)Cl.CS/C(F)=C/O → CSC(F)(C=O)C(C)(C)P(C)Cl: -28.2, 33.3
- C=CC(C)C=C.OCNF → C=CC(C)CCN(F)CO: -24.3, 59.9
- C#CCCCN.NCSC=S → NCCC=C=CSCSCN: -12.4, 30.1
- CC1=C(CBr)ON1.S/C=C/CS → CC1(C(CS)CS)NO/C1=C\Br: -25.2, 36.3
- BC(C)(C)O.C#CN1CC1N → BC(C)(C)OC(=C)N1CC1N: -36.4, 45.1
- C/C=N/C(F)=S.O/C=C/CS → CC(/N=C(/F)S)/C(O)=C\CS: -20.6, 25.8
- C/C=C(/S)OC.C=C1C=CBO1 → C=C1C=CB(C(S)(CC)OC)O1: -29.1, 22.7
- C/C=C/C(=O)P.C=C(OC)SC → C/C=C/C(=P)OCC(OC)SC: -8.2, 39.6
- Cl/C=C1\CN1.Nc1cocn1 → N=C1N=CO[C@@H]1[C@@H](Cl)[C@@H]1CN1: -33.9, 32.5
- C[SiH](O)PO.N/C=C/NO → C[Si@@H](O)P(O)[C@H](CN)NO: -25.8, 29.3
- CC/C(O)=N\C.FC1(F)C2=C1C2 → C/N=C(/O)CC[C@@]12C[C@@H]1C2(F)F: -76.1, 41.2
- C/C(N)=C\CS.CC1=C(Cl)PN1 → CC(=N)[C@@H](CS)[C@@]1(C)NP[C@@H]1Cl: -23.1, 34.9
- C=C(N)N1OO1.NC1(CF)CO1 → C[C@@](N)(N[C@]1(CF)CO1)N1OO1: -18.7, 60.8
- C=N/C(C)=C\S.NNC(N)=S → C=N/C(C)=C\SC(N)(S)NN: 6.8, 31.4
- C=NC(F)Cl.CC1=C(C)OC1 → C=C1OC[C@@]1(C)N(C)[C@H](F)Cl: -20.0, 39.4
- C=CC(Cl)=C=O.NC(N)C[SiH3] → C/C=C(/Cl)C(=O)[SiH2]CC(N)N: -33.2, 33.2
- CN1BC1N.PC1=NC1 → CN1B[C@@H]1N[C@]1(P)CN1: -23.0, 31.5
- CC/C=N/NC.ClC1CC=CC1 → CC[C@@H](/N=N\C)[C@H]1CC[C@@H](Cl)C1: -16.9, 40.0
- C1=C[C@H]2C[C@@H]12.CCC#CN=O → CC[C@@H](C#[N+][O-])[C@H]1[C@@H]2C=C[C@@H]21: -53.7, 36.5
- B[C@@H]1O[C@@H]1F.FC1=CCCC1 → F[C@H]1CCC[C@@H]1B[C@@H]1O[C@@H]1F: -31.9, -8.9
- CC(N)(Cl)C#N.N#CCC(=O)O → CC(N)(Cl)C(=N)O/C(O)=C\C#N: 8.7, 38.1
- C=COOOC.N=C1CP1 → COOOC(C)NC1=CP1: -21.0, 43.4